[R]CC(=N)OC (loss of methanethiol): calculated barriers for 34 substituents R (gas phase, electronic energies; products apart; closed-shell steps only; lowest routes found; from a machine-learned potential)

R = mercapto: COC(=N)CS → COC#N.CS

barrier, reaction energy (kJ/mol)
isopropenyl: 232 ± 2, 118 ± 2
vinyl: 238 ± 2, 117 ± 2
cyano: 429 ± 2, 97 ± 2
carboxymethyl: 436 ± 3, 115 ± 3
4-cyanophenyl: 436 ± 4, 116 ± 4
2-thienyl: 436 ± 3, 118 ± 3
4-aminophenyl: 436 ± 4, 123 ± 4
2-furyl: 437 ± 3, 115 ± 3
4-methylphenyl: 437 ± 4, 122 ± 4
4-pyridyl: 437 ± 3, 116 ± 3
phenyl: 437 ± 3, 121 ± 3
4-fluorophenyl: 437 ± 4, 120 ± 4
propynyl: 438 ± 2, 117 ± 2
silyl: 439 ± 2, 112 ± 2
carboxy: 439 ± 2, 109 ± 2
mercapto: 439 ± 2, 119 ± 2
trimethylsilyl: 440 ± 3, 121 ± 3
dimethylamino: 441 ± 3, 125 ± 2
isopropyl: 446 ± 2, 119 ± 2
fluoromethyl: 447 ± 2, 112 ± 2
methoxycarbonyl: 447 ± 3, 111 ± 3
trifluoromethyl: 447 ± 3, 98 ± 3
cyclopropyl: 448 ± 2, 122 ± 2
ethyl: 448 ± 2, 119 ± 2
H: 448 ± 2, 110 ± 2
methyl: 448 ± 2, 119 ± 2
dihydroxyboryl: 449 ± 3, 127 ± 2
aminomethyl: 449 ± 2, 120 ± 2
cyclobutyl: 449 ± 3, 119 ± 3
chloro: 450 ± 2, 116 ± 2
2-hydroxyethyl: 451 ± 2, 120 ± 2
difluoromethyl: 455 ± 2, 108 ± 2
methylthio: 458 ± 2, 122 ± 2
amino: 472 ± 2, 128 ± 2